Isomers by computed energy, kcal/mol (gas phase, no zero-point energy; best shapes found; from a machine-learned potential, ±0.6 kcal/mol)

C[C@H](Cl)C[C@@H](C)C(=N)Br  0.0
C=C(N)[C@@H](Br)C[C@H](C)Cl  5.8
C[C@H](Cl)C[C@H]1C[C@@]1(N)Br  15.3

CC(C)PC1CP(O)O1  0.0
CC(C)PC(=O)CPO  8.3
CC(C)/P=C(/O)CPO  17.4

N=C(CBr)/N=C/S  0.0
N=C/C(Br)=N/CS  5.6
C=NC(=N)C(S)Br  8.7
SC/N=C1/NC1Br  34.5
[S-]CNC1=[NH+]C1Br  67.1

C=N/N=C/NC  0.0
C=N/N=C\NC  0.7
CNC1CN=N1  20.7

C/C=C\C1=C(Br)CC1  0.0
C=CC#CC(Br)CC  9.9
CC=C=C1CCC1Br  14.4

C=C/N=C(\Br)SSN=O  0.0
O=NSSC1(Br)CC=N1  10.9
C=CN(SN=O)C(=S)Br  11.6
C=CN(N=O)C(Br)=S=S  19.3

C=CCC(Cl)C(C)(C)F  0.0
CC(C)(F)C(Cl)C1CC1  5.6
C[C@H](C1CC1)[C@](C)(F)Cl  6.3

CN(C)CC[Se](C)=O  0.0
[CH2-][Se+](O)CCN(C)C  19.9
[CH2-][Se+](C)OCN(C)C  23.7
C[NH+](C)C/C=[Se](/C)[O-]  35.8

S=COC=C=NOCS  0.0
O=CS[N+]#CCSC[O-]  3.2
C#CN(OCS)SC=O  13.5

NNC(=O)F  0.0
N/N=C(/O)F  19.4
OC1(F)NN1  34.6